Computed reactant, transition state and product (gas phase, no zero-point energy; ±3 kJ/mol)

CC1CCCC=C1C#N → C=C.C=C/C(C#N)=C/C (retro-[4+2] cycloaddition)

Start (Å)
C -0.866 1.927 0.900
C -0.002 0.857 0.250
C -0.605 0.398 -1.087
C 0.078 -0.843 -1.695
C 1.242 -1.363 -0.838
C 0.838 -1.426 0.600
C 0.228 -0.353 1.127
C -0.184 -0.340 2.497
N -0.524 -0.304 3.605
H -0.410 2.317 1.807
H -1.016 2.757 0.209
H -1.845 1.525 1.161
H 0.984 1.287 0.042
H -1.662 0.188 -0.915
H -0.564 1.237 -1.782
H 0.444 -0.626 -2.698
H -0.651 -1.646 -1.795
H 1.575 -2.334 -1.197
H 2.093 -0.681 -0.935
H 1.028 -2.307 1.197

Saddle point (Å), 253 kJ/mol above the start
C -0.550 2.071 1.018
C 0.217 0.904 0.476
C -0.902 0.281 -1.275
C -0.321 -0.827 -1.865
C 1.530 -1.370 -0.653
C 0.975 -1.418 0.602
C 0.334 -0.298 1.167
C -0.465 -0.500 2.342
N -1.111 -0.650 3.292
H 0.059 2.622 1.737
H -0.825 2.758 0.220
H -1.456 1.749 1.529
H 1.022 1.144 -0.204
H -1.803 0.166 -0.691
H -0.756 1.254 -1.724
H 0.299 -0.712 -2.742
H -0.737 -1.809 -1.705
H 1.910 -2.274 -1.104
H 1.917 -0.448 -1.057
H 0.840 -2.374 1.090

Product (Å), +170 kJ/mol from the start
C -0.171 1.933 1.390
C 0.619 0.750 0.952
C -1.415 0.854 -1.964
C -0.877 -0.234 -2.510
C 1.715 -1.757 -0.378
C 1.178 -1.676 0.840
C 0.392 -0.524 1.317
C -0.670 -0.820 2.242
N -1.520 -1.078 2.985
H 0.471 2.650 1.902
H -0.590 2.445 0.522
H -0.984 1.656 2.058
H 1.456 0.928 0.288
H -2.029 0.791 -1.076
H -1.264 1.835 -2.391
H -0.268 -0.174 -3.403
H -1.032 -1.214 -2.084
H 2.305 -2.617 -0.663
H 1.566 -0.981 -1.116
H 1.297 -2.494 1.539

Bond lengths, start to saddle to product (Å; atoms in order): C2–C3 1.54, 2.17, 3.56; C4–C5 1.54, 2.28, 3.69